Calculated reactions (electronic energies, gas phase; closed-shell steps only)

reaction, barrier (eV)
Nc1ccc(/C=C/Cl)cc1>>N=C1C=CC(/C=C/Cl)=CC1  3.50 ± 0.03
O=[N+]([O-])/C=C/Cl>>[O-][N+]1=CC(Cl)O1  1.93 ± 0.02
O=[N+]([O-])/C=C/Cl>>O=NO/C=C/Cl  2.66 ± 0.02
O=[N+]([O-])/C=C/Cl>>C#CCl.O=NO  2.88 ± 0.02
S/C=C/Cl>>S=CCCl  2.34 ± 0.01
S/C=C/Cl>>C#CS.Cl  3.37 ± 0.01